Lowest calculated barriers found (gas phase, electronic energies; products apart; ±0.03 eV)

Reactant: CC(C)(C)C1=CCCC1Cl
Product: CC(C)(C)C1=CCC=C1.Cl
Barrier: 1.68 eV
Reaction energy: +0.64 eV

Reactant: CC(C)(C)C1=CCCC1Cl
Product: CC(C)(C)C1=CCC(Cl)C1
Barrier: 2.82 eV
Reaction energy: -0.01 eV